Loss of acetylene, calculated barrier and reaction energy (electronic energies, gas phase; products apart; closed-shell steps only; machine-learned potential, ±0.02 eV)

barrier, reaction energy in eV
C=CC/C(S)=N\C>>C#C.C=C(S)NC  3.24  1.82
C=CCC(=S)C(=O)OC>>C#C.C=C(S)C(=O)OC  2.67  1.58
C=CCC(=S)CNC(C)=O>>C#C.C=C(S)CNC(C)=O  2.87  1.77
C=COC(C)(F)N(C)N>>C#C.CN(N)C(C)(O)F  3.64  1.30
C#CC(N)([SiH3])CC>>C#C.CCC(=N)[SiH3]  3.20  0.95
C#C[Si](N)(C=O)C=S>>C#C.N=[Si](C=O)C=S  3.55  2.73
C=CCC#CC=N>>C#C.C=C=CC=N  2.99  1.55
C#CN1C=C(CC)CS1>>C#C.CCc1cnsc1  2.63  -0.71
C=CCC(F)=S>>C#C.C=C(F)S  2.99  2.11
C=CS/C=C/CC>>C#C.CCCC=S  2.71  1.62